Isomers, calculated energies in kJ/mol (electronic energies, gas phase; best shapes found)

isomer,energy
CSC1CCC1=O,0
CS[C@@H]1C[C@@H]1C=O,32 ± 2
CSC1=C(O)CC1,45 ± 2
CSC1CC=C1O,63 ± 2

isomer,energy
C[C@H]1[C@H](O)CC[C@@H]1S,0
CCC(S)CCC=O,27 ± 2
CC[C@H](S)[C@@H](C)C=O,29 ± 2
CC[C@@H](O)[C@H](C)C=S,62 ± 2

isomer,energy
CC(=O)OC1C=CC(=O)NC1,0
CC(=O)OC1C=CCNC1=O,14 ± 3
CC(=O)OC1C=CCN=C1O,51 ± 3
CC(=O)O/C=C/CCN=C=O,65 ± 3
C[C@@H]1O[C@H]2C=CNC(=O)[C@H]2O1,75 ± 3
CC(=O)OC/C=C\CN=C=O,76 ± 3
CC(=O)OC(C=O)/C=C\C=N,141 ± 3
CC(=O)OC1=C([O-])[NH2+]CC=C1,165 ± 3

isomer,energy
C=C1COC(C)(C)C1=C,0
C#CC(=C)C(C)(C)OC,141 ± 2
C#C[C@@]1(C)C[C@]1(C)OC,170 ± 2